Calculated reaction path (electronic energies, gas phase; ±2 kJ/mol)

O=C=NCS.[Cl-] → Cl.O=C=NC[S-] (hydrogen transfer between molecules)

Start (Å)
C 0.25 -0.34 0.73
N 0.73 -1.10 -0.41
C 0.93 -0.85 -1.57
O 1.19 -0.76 -2.72
S 0.49 1.45 0.61
H 0.77 -0.72 1.60
H -0.82 -0.49 0.83
H -0.86 1.65 0.39
Cl -2.85 1.09 0.33

Saddle point (Å), 89 kJ/mol above the start
C 0.43 0.07 1.07
N 0.27 -0.62 -0.25
C 0.87 -0.47 -1.28
O 1.37 -0.43 -2.35
S 0.60 1.85 0.95
H 1.29 -0.40 1.54
H -0.46 -0.22 1.64
H -1.64 0.08 -0.63
Cl -2.90 0.06 -0.91

Product (Å), 75 kJ/mol from the start
C 0.20 0.54 0.98
N -0.02 -0.10 -0.36
C 0.53 0.30 -1.37
O 0.97 0.55 -2.42
S 1.34 1.93 0.92
H 0.56 -0.26 1.62
H -0.79 0.83 1.32
H -1.06 -1.41 -0.45
Cl -1.90 -2.45 -0.47

Changing bonds at start, saddle and product (Å; atoms numbered as listed): S5–H8 1.38, 3.26, 4.32; H8–Cl9 2.07, 1.30, 1.34


O=C=NCc1ccccc1 → C=C1C=CC=CC1OC#N ([3,3] sigmatropic shift)

Start (Å)
C 1.85 -0.15 0.68
N 2.58 -0.30 -0.57
C 2.28 -0.12 -1.72
O 2.12 0.01 -2.87
C 0.36 -0.03 0.47
C -0.20 1.18 0.07
C -1.56 1.29 -0.15
C -2.38 0.18 0.02
C -1.83 -1.03 0.42
C -0.46 -1.14 0.64
H 2.23 0.74 1.19
H 2.08 -1.01 1.30
H 0.44 2.05 -0.06
H -1.98 2.23 -0.46
H -3.45 0.26 -0.15
H -2.47 -1.90 0.55
H -0.04 -2.08 0.95

Saddle point (Å), 246 kJ/mol above the start
C 1.64 -0.09 1.25
N 2.99 -0.37 -1.03
C 2.00 0.12 -1.45
O 0.90 0.64 -1.73
C 0.39 -0.07 0.70
C 0.03 1.05 -0.15
C -1.34 1.14 -0.60
C -2.17 0.09 -0.42
C -1.74 -1.11 0.24
C -0.51 -1.19 0.78
H 2.28 0.78 1.23
H 2.00 -0.96 1.78
H 0.58 1.96 -0.01
H -1.66 2.04 -1.10
H -3.19 0.15 -0.78
H -2.43 -1.94 0.32
H -0.18 -2.08 1.30

Product (Å), 224 kJ/mol from the start
C 1.53 -0.20 1.43
N 3.26 0.35 -1.48
C 2.10 0.40 -1.55
O 0.82 0.47 -1.62
C 0.41 -0.21 0.69
C 0.17 0.87 -0.32
C -1.26 1.08 -0.68
C -2.16 0.13 -0.42
C -1.81 -1.10 0.26
C -0.58 -1.26 0.80
H 2.25 0.61 1.36
H 1.76 -1.01 2.11
H 0.67 1.80 -0.03
H -1.52 1.99 -1.20
H -3.19 0.27 -0.73
H -2.56 -1.88 0.37
H -0.32 -2.15 1.35

Bond lengths, start to saddle to product (Å; atoms in order): C1–N2 1.45, 2.67, 3.42; O4–C6 3.93, 1.85, 1.51